Easiest reactions found, calculated (gas phase, electronic energies; products apart; closed-shell steps only; machine-learned potential, ±0.03 eV)

Reactant: CO/C(=C(\C)Cl)C(C)C
Product: C=C=C(OC)C(C)C.Cl
Reaction energy: 1.21 eV
Barrier: 3.14 eV

Reactant: CO/C(=C(\C)Cl)C(C)C
Product: CC(C)=C=C(C)Cl.CO
Reaction energy: 1.13 eV
Barrier: 3.54 eV

Reactant: C/C=C1\CN[C@H](C)[C@]1(C)N
Product: C=CC(C)(N)/C(=C/C)CN
Reaction energy: 0.83 eV
Barrier: 3.02 eV

Reactant: C/C=C1\CN[C@H](C)[C@]1(C)N
Product: C/C=C(\CNCC)C(C)=N
Reaction energy: 0.49 eV
Barrier: 4.18 eV

Reactant: C/C=C1\CN[C@H](C)[C@]1(C)N
Product: C/C=C\CNC(C)C(C)=N
Reaction energy: 0.54 eV
Barrier: 4.30 eV

Reactant: CN(CC=O)P(C#N)CO
Product: C=O.CN(CC=O)P=C=N
Reaction energy: 1.97 eV
Barrier: 1.95 eV

Reactant: CN(CC=O)P(C#N)CO
Product: C/N=C/C=O.N=C=PCO
Reaction energy: 1.94 eV
Barrier: 2.48 eV

Reactant: CN(CC=O)P(C#N)CO
Product: CN1C=COC(=N)P1CO
Reaction energy: 0.29 eV
Barrier: 2.72 eV

Reactant: CN(CC=O)P(C#N)CO
Product: CN(CC=O)P1COC1=N
Reaction energy: 0.47 eV
Barrier: 3.11 eV

Reactant: C[C@H]1NCC[C@@H](O)O1
Product: CC(O)NCCC=O
Reaction energy: 0.41 eV
Barrier: 2.07 eV

Reactant: C[C@H]1NCC[C@@H](O)O1
Product: C/C=N/CCC(O)O
Reaction energy: 0.32 eV
Barrier: 2.28 eV

Reactant: C[C@H]1NCC[C@@H](O)O1
Product: CC(O)NC/C=C/O
Reaction energy: 0.79 eV
Barrier: 3.39 eV

Reactant: C[C@H]1NCC[C@@H](O)O1
Product: CCNC(C)OC=O
Reaction energy: -0.07 eV
Barrier: 3.63 eV

Reactant: C#CN(CF)/C(S)=C/C=C
Product: C#CN(CF)C(=S)/C=C\C
Reaction energy: -0.38 eV
Barrier: 1.03 eV

Reactant: C#CN(CF)/C(S)=C/C=C
Product: C=C/C=C1\SC(=C)N1CF
Reaction energy: -1.15 eV
Barrier: 1.15 eV

Reactant: C#CN(CF)/C(S)=C/C=C
Product: C=C/C=C1\SC[C]N1CF
Reaction energy: -0.52 eV
Barrier: 1.23 eV

Reactant: C#CN(CF)/C(S)=C/C=C
Product: C#CN(CF)C(=S)/C=C/C
Reaction energy: -0.54 eV
Barrier: 1.91 eV

Reactant: C#CN(CF)/C(S)=C/C=C
Product: C=C=C/C(S)=[N+](\[C-]=C)CF
Reaction energy: 1.76 eV
Barrier: 2.96 eV

Reactant: C[C@H](N)[C@@H](CF)NO
Product: C[C@H](N)[C@@H](CF)[NH2+][O-]
Reaction energy: 0.80 eV
Barrier: 2.10 eV

Reactant: C[C@H](N)[C@@H](CF)NO
Product: CC(N)C(=N)CF.O
Reaction energy: -1.23 eV
Barrier: 2.77 eV